Loss of hydrogen cyanide: 6 computed examples (gas phase, no zero-point energy; products apart; closed-shell steps only)

(barrier, reaction energy; kcal/mol)
- CCCN(C#N)CCCOC → C#N.CC/C=N/CCCOC: 115 ± 2, 17 ± 1
- C=NN(C=O)CN → C#N.NC/N=C/O: 54 ± 1, 0 ± 1
- C=NOC1CSC1=C=C=O → C#N.O=C=C=C1SCC1O: 56 ± 1, -25 ± 1
- N=CC(=S)C(N)=O → C#N.NC(O)=C=S: 54 ± 2, 46 ± 1
- C=NC(C)C(N)=S → C#N.C/C=C(\N)S: 51 ± 1, 22 ± 1
- C=C(Cl)C(C)(Cl)CC=N → C#N.C=C(Cl)C(C)(C)Cl: 107 ± 2, 7 ± 1